Ring closure (ring of 4): 10 computed examples (gas phase, no zero-point energy; closed-shell steps only; ±0.6 kcal/mol)

(barrier, reaction energy; kcal/mol)
C=C(CC)C(N)=C=C=O | CCC1=C(N)C(=C=O)C1 | 44.1 | 9.2
N#C/N=C(\F)C(Cl)=C=O | N#CN1C(=O)C(Cl)=C1F | 18.9 | 16.1
C=C(F)C1=C(N)CCNC1 | NC12CCNCC1=C(F)C2 | 54.6 | 20.3
C=C(C)C(=C)N(S)CO | CC1=C(N(S)CO)CC1 | 43.4 | 5.0
CC(N)SC(=S)N=O | C[C@@H]1[NH2+][C@@]([S-])(N=O)S1 | 25.2 | 17.9
C/C=N/C1=CCSS1 | C[C@@H]1N=C2SSC[C@H]21 | 37.8 | 11.6
C=C1CC=C(Cl)C(=C=O)O1 | C=C1CC2C(=O)C(=C2Cl)O1 | 59.3 | 50.4
C=C=N/C(O)=C(\F)CC | C=C1N=C(O)C1(F)CC | 38.0 | -13.5
C=N/C(=N\O)C(C)O | CC(O)C1=NCN1O | 62.0 | 14.3
C=C/C(=C/S)C(N)N | NC(N)C1=CCC1S | 39.7 | 7.8